Computed reactions and their energies (gas phase, electronic energies; products apart; from a machine-learned potential, ±3 kJ/mol)

Reactant: C=C1O[SiH2]CC1(O)C#CC
Product: C=C=C1[C@@]2(C)O[SiH2]C[C@@]12O
Reaction energy: 81 kJ/mol

Reactant: C=C1O[SiH2]CC1(O)C#CC
Product: CC#C[C@]12C[SiH2]O[C@@]1(C)O2
Reaction energy: 4 kJ/mol

Reactant: C=C1O[SiH2]CC1(O)C#CC
Product: C=C1O[SiH2]C=C1C#CC.O
Reaction energy: 15 kJ/mol

Reactant: C=C1O[SiH2]CC1(O)C#CC
Product: C=C=C=C1C[SiH2]OC1=C.O
Reaction energy: 82 kJ/mol

Reactant: C=C1O[SiH2]CC1(O)C#CC
Product: C#CO[SiH2]CC(O)=C=CC
Reaction energy: 162 kJ/mol

Reactant: C=C1O[SiH2]CC1(O)C#CC
Product: C=CO[SiH2]CC(=O)C#CC
Reaction energy: 16 kJ/mol

Reactant: C=C1O[SiH2]CC1(O)C#CC
Product: C#CC.C=C1O[SiH2]CC1=O
Reaction energy: 49 kJ/mol